Computed reactions and barriers (gas phase, electronic energies; products apart; closed-shell steps only; machine-learned potential)

C=CCCS(=O)([CH3:1])=[O:2] → C=CCCS(=O)(=[CH2:1])[OH:2] ([1,3] hydrogen shift): broken C1–H3; formed O2–H3; activation energy 63.2 ± 0.6 kcal/mol, energy change +46.1 ± 0.6 kcal/mol

O=S(CC[CH:3]=[CH2:4])([CH3:1])=[O:2] → O=S1(=[CH2:1])CC[CH2:3][CH2:4][O:2]1 (rearrangement): broken C1–H5; formed O2–C4, C3–H5; activation energy 75.8 ± 0.6 kcal/mol, energy change +33.7 ± 0.6 kcal/mol

C=[CH:3][CH2:2][CH2:1]S(C)(=O)=O → C=[CH2:3].CS(=O)(=O)[CH:1]=[CH2:2] (loss of ethylene): broken C1–H4, C2–C3; formed C3–H4; activation energy 78.5 ± 2.1 kcal/mol, energy change +29.0 ± 0.6 kcal/mol

CS(=O)([CH2:1][CH2:3]C=[CH2:4])=[O:2] → CS(=O)(=[CH2:1])[O:2][CH2:4]C=[CH2:3] ([3,3] sigmatropic shift): broken C1–C3; formed O2–C4; activation energy 78.9 ± 0.7 kcal/mol, energy change +55.5 ± 0.6 kcal/mol

CS(=O)([CH2:1]C[CH:3]=[CH2:4])=[O:2] → CS1(=O)=[CH:1]C[CH:3]([CH3:4])[O:2]1 (rearrangement): broken C1–H5; formed O2–C3, C4–H5; activation energy 86.3 ± 0.6 kcal/mol, energy change +36.2 ± 0.6 kcal/mol


N#Cc1ccc(CS(=O)([CH3:1])=[O:2])cc1 → N#Cc1ccc(CS(=O)(=[CH2:1])[OH:2])cc1 ([1,3] hydrogen shift): broken C1–H3; formed O2–H3; activation energy 63.3 ± 0.9 kcal/mol, energy change +46.0 ± 0.9 kcal/mol

N#Cc1c[cH:2]c(CS(=O)(=O)[CH3:1])c[cH:3]1 → N#CC1=C[CH:2]2C(=C[CH2:3]1)CS(=O)(=O)[CH2:1]2 (rearrangement): broken C1–H4; formed C1–C2, C3–H4; activation energy 92.8 ± 0.9 kcal/mol, energy change +19.5 ± 0.9 kcal/mol


CS(=O)([CH2:1]Cc1ccccc1)=[O:2] → CS(=O)(=[CH:1]Cc1ccccc1)[OH:2] ([1,3] hydrogen shift): broken C1–H3; formed O2–H3; activation energy 65.4 ± 0.8 kcal/mol, energy change +47.6 ± 0.8 kcal/mol

O=S(=O)(CCc1c[cH:2]cc[cH:3]1)[CH3:1] → O=S1(=O)CCC2=C[CH:2](C=C[CH2:3]2)[CH2:1]1 (rearrangement): broken C1–H4; formed C1–C2, C3–H4; activation energy 88.3 ± 0.8 kcal/mol, energy change +42.5 ± 0.8 kcal/mol

CS(=O)(=O)[CH2:1][CH2:2][c:3]1ccccc1 → CS(=O)(=O)[CH:1]=[CH2:2].c1cc[cH:3]cc1 (fragmentation): broken C1–H4, C2–C3; formed C3–H4; activation energy 91.1 ± 2.2 kcal/mol, energy change +29.1 ± 0.8 kcal/mol

CS(=O)([CH2:1]C[c:3]1cccc[cH:4]1)=[O:2] → CS1(=O)=[CH:1]C[C:3]2(C=CC=C[CH2:4]2)[O:2]1 (rearrangement): broken C1–H5; formed O2–C3, C4–H5; activation energy 93.4 ± 2.2 kcal/mol, energy change +72.5 ± 0.9 kcal/mol


CS(=O)([CH2:1][SiH3:3])=[O:2] → CS(=O)(=[CH2:1])[O:2][SiH3:3] ([1,3] shift of a group): broken C1–Si3; formed O2–Si3; activation energy 29.2 ± 0.4 kcal/mol, energy change +23.9 ± 0.4 kcal/mol

CS(=O)([CH2:1][SiH3])=[O:2] → CS(=O)(=[CH:1][SiH3])[OH:2] ([1,3] hydrogen shift): broken C1–H3; formed O2–H3; activation energy 57.8 ± 0.4 kcal/mol, energy change +37.6 ± 0.4 kcal/mol

O=S(C[SiH3])([CH3:1])=[O:2] → O=S(C[SiH3])(=[CH2:1])[OH:2] ([1,3] hydrogen shift): broken C1–H3; formed O2–H3; activation energy 63.3 ± 0.4 kcal/mol, energy change +47.0 ± 0.4 kcal/mol

C[S:1](=O)(C[SiH3:3])=[O:2] → C[S:1](=O)C[SiH2:3][OH:2] (rearrangement): broken S1–O2, Si3–H4; formed O2–Si3, O2–H4; activation energy 68.2 ± 0.5 kcal/mol, energy change -29.4 ± 0.4 kcal/mol

O=[S:3](=O)([CH2:2][SiH3:1])[CH3:4] → O=[S:3]=O.[CH4:4].[SiH2:1]=[CH2:2] (fragmentation): broken Si1–H5, C2–S3, S3–C4; formed C4–H5; activation energy 81.7 ± 0.4 kcal/mol, energy change +40.3 ± 0.4 kcal/mol

C[S:3](=O)([CH2:2][SiH3:1])=[O:4] → C[S:3](=O)[OH:4].[SiH2:1]=[CH2:2] (fragmentation): broken Si1–H5, C2–S3; formed O4–H5; activation energy 90.6 ± 0.4 kcal/mol, energy change +49.1 ± 0.4 kcal/mol


c1ccc(-c2ccc([NH2:2])[cH:1]c2)cc1 → C1=CC(=[NH:2])[CH2:1]C=C1c1ccccc1 (hydrogen shift): broken N2–H3; formed C1–H3; activation energy 81.1 ± 0.9 kcal/mol, energy change +27.9 ± 0.9 kcal/mol


CP(c1cccc[cH:1]1)[CH3:2] → CP(=C1C=CC=C[CH2:1]1)=[CH2:2] ([1,4] hydrogen shift): broken C2–H3; formed C1–H3; activation energy 76.1 ± 0.7 kcal/mol, energy change +63.6 ± 0.7 kcal/mol

CP([c:1]1cc[cH:2]cc1)[CH3:3] → CP1[C:1]2(C=C[CH2:2]C=C2)[CH2:3]1 (rearrangement): broken C3–H4; formed C1–C3, C2–H4; activation energy 87.9 ± 0.7 kcal/mol, energy change +34.7 ± 0.7 kcal/mol

C[P:2]([c:1]1ccccc1)[CH3:3] → C[P:2]=[CH2:3].c1cc[cH:1]cc1 (fragmentation): broken C1–P2, C3–H4; formed C1–H4; activation energy 93.5 ± 0.7 kcal/mol, energy change +30.6 ± 0.6 kcal/mol

CP(C)[c:3]1[cH:2][cH:1]cc[cH:4]1 → CP(C)[C@:3]12[C@@H:1]3C=C[C@H:4]1[C@@H:2]32 (rearrangement): formed C1–C3, C2–C4; activation energy 97.9 ± 0.6 kcal/mol, energy change +68.9 ± 0.7 kcal/mol

C[P:2]([c:1]1ccccc1)[CH3:3] → C[PH:2][CH2:3][c:1]1ccccc1 (rearrangement): broken C1–P2, C3–H4; formed C1–C3, P2–H4; activation energy 124.7 ± 2.1 kcal/mol, energy change +3.6 ± 0.6 kcal/mol